Lowest calculated barriers found (electronic energies, gas phase; products apart; from a machine-learned potential)

C=C1CC=CNC1C

| product | barrier (kcal/mol) | reaction energy (kcal/mol) | kind |
|---|---|---|---|
| C=C1CCC=[NH+][C-]1C | 49.4 ± 0.6 | 20.3 ± 0.6 | hydrogen shift |
| C=CC(=C)CCC=N | 64.8 ± 0.6 | 12.2 ± 0.6 |  |
| C[C@@H]1NC=C[C@H]2C[C@@H]12 | 67.7 ± 2.1 | 5.6 ± 0.6 |  |
| C=C=CC.C=CC=N | 74.2 ± 0.6 | 48.2 ± 0.6 | retro-[4+2] cycloaddition |
| C[C@@H]1N=C[C@@H]2C[C@@]21C | 76.0 ± 0.6 | 2.1 ± 0.6 |  |
| C=CC(=C)C/C=C\N | 76.7 ± 0.6 | 13.5 ± 0.6 |  |
| C[C@@H]1N[C@@H]2C[C@@]13C[C@@H]23 | 80.0 ± 2.1 | 63.9 ± 0.6 |  |
| C=C1C[C@@H]2CN[C@H]1C2 | 115.1 ± 0.6 | -2.5 ± 0.6 |  |


ClC1C=CC12CNC2

| product | barrier (kcal/mol) | reaction energy (kcal/mol) | kind |
|---|---|---|---|
| Cl/C=C/C=C1CNC1 | 32.3 ± 0.6 | -7.8 ± 0.6 | ring opening |
| C=CC(Cl)C1=CNC1 | 77.7 ± 2.1 | -3.2 ± 0.6 |  |


C[C@@H]1C(=O)O[C@@]1(Cl)C(=S)Cl

| product | barrier (kcal/mol) | reaction energy (kcal/mol) | kind |
|---|---|---|---|
| C/C=C(\Cl)C(=S)Cl.O=C=O | 41.4 ± 0.7 | -17.0 ± 0.7 | retro-[2+2] cycloaddition |
| CC1=C(O)OC1(Cl)C(=S)Cl | 92.1 ± 0.7 | 29.7 ± 0.7 | [1,3] hydrogen shift |


CCCC1(CC)OOP1N

| product | barrier (kcal/mol) | reaction energy (kcal/mol) | kind |
|---|---|---|---|
| CCCC(=O)CC.NP=O | 20.3 ± 2.1 | -71.8 ± 0.7 | retro-[2+2] cycloaddition |
| CCCC(CC)(OO)P=N | 48.1 ± 0.7 | 26.3 ± 0.7 |  |
| C/C=C(/CCC)P(N)OO | 68.3 ± 0.8 | 2.0 ± 0.7 |  |


CC1(C(O)(O)Cl)CC=N1

| product | barrier (kcal/mol) | reaction energy (kcal/mol) | kind |
|---|---|---|---|
| CC1(C(=O)O)CC=N1.Cl | 20.6 ± 0.6 | -1.5 ± 0.6 | loss of hydrogen chloride |
| C=C/N=C(/C)C(O)(O)Cl | 37.6 ± 0.6 | -1.3 ± 0.6 | ring opening |
| C=C/N=C(\C)C(O)(O)Cl | 38.5 ± 0.6 | -7.2 ± 0.6 | ring opening |
| CC1(C(=O)Cl)CC=N1.O | 45.7 ± 0.7 | 7.2 ± 0.6 | loss of water |


CC/C(C#CCS)=N/C

| product | barrier (kcal/mol) | reaction energy (kcal/mol) | kind |
|---|---|---|---|
| C=NC(=C=CCS)CC | 43.9 ± 0.6 | 3.5 ± 0.6 | [1,5] hydrogen shift |
| CCC(/C=C1\CS1)=N/C | 62.8 ± 0.6 | -8.2 ± 0.6 |  |
| CCC(=C=C=CS)NC | 77.1 ± 0.7 | 8.4 ± 0.6 | [1,5] hydrogen shift |


CC(C)=C/C(C#N)=C(/C)O

| product | barrier (kcal/mol) | reaction energy (kcal/mol) | kind |
|---|---|---|---|
| CC(=O)/C(C#N)=C\C(C)C | 30.4 ± 0.7 | -1.2 ± 0.7 | [1,5] hydrogen shift |
| C=C(C)/C=C(/C#N)C(C)O | 47.6 ± 0.7 | 12.3 ± 0.7 | [1,5] hydrogen shift |
| C=C(O)/C(C#N)=C/C(C)C | 93.3 ± 0.8 | 6.4 ± 0.7 | [1,5] hydrogen shift |


CCC1(C)OC(=S)C1(C)C

| product | barrier (kcal/mol) | reaction energy (kcal/mol) | kind |
|---|---|---|---|
| CCC(C)=C(C)C.O=C=S | 35.5 ± 0.7 | -9.5 ± 0.7 | retro-[2+2] cycloaddition |
| CC(C)=C=S.CCC(C)=O | 54.0 ± 0.7 | 23.1 ± 0.7 | retro-[2+2] cycloaddition |